Loss of hydrogen chloride, calculated (gas phase, electronic energies; products apart; closed-shell steps only; from a machine-learned potential)

(reaction energy, barrier; kcal/mol)
- CC(C)[C@](C)(Cl)S[C@@H](N)O → C=C(SC(N)O)C(C)C.Cl: 16.6 ± 0.7, 30.2 ± 0.7
- C#CC(=C=C(O)Cl)CN → C#CC(=C=C=O)CN.Cl: 4.7 ± 0.6, 35.4 ± 0.6
- N=C1C=C(C(=O)C(O)Cl)C1=O → Cl.N=C1C=C(C(=O)C=O)C1=O: 14.6 ± 0.8, 42.3 ± 0.8
- N/N=C(/CCl)O[SiH3] → C=C(N=N)O[SiH3].Cl: 28.1 ± 0.5, 42.4 ± 0.6
- CCC(Cl)OC=N → C/C=C/OC=N.Cl: 20.0 ± 0.5, 49.4 ± 0.5
- CN(N)CCOCl → CN(N)C1CO1.Cl: -15.6 ± 0.5, 51.2 ± 0.5
- CC(Cl)CSNS → C=CCSNS.Cl: 20.1 ± 0.5, 52.5 ± 0.5
- C=C=C(CCl)C(=C)O → C#CC(=C)C(=C)O.Cl: 16.7 ± 0.6, 52.8 ± 0.6
- O=N[C@](F)(Cl)[C@H]1N[C@@H]1Cl → Cl.O=N[C@](F)(Cl)[C@@H]1C=N1: 24.6 ± 0.6, 54.0 ± 0.7
- CO/C(C)=C(/S)CC(C)Cl → C=CC/C(S)=C(/C)OC.Cl: 22.0 ± 0.7, 57.3 ± 0.7
- C=C(C)CCC(Cl)N=O → C=C(C)C/C=C/N=O.Cl: 13.6 ± 0.6, 65.4 ± 2.1
- O=NOCCCl → C=CON=O.Cl: 16.8 ± 0.4, 66.5 ± 0.4